Calculated reaction path (gas phase, no zero-point energy; from a machine-learned potential, ±0.7 kcal/mol)

CCN(C=O)[C@@]1(C)C[C@H]1C → C=C.C[C@@H]1C[C@]1(C)/N=C/O (loss of ethylene)

25
reactant, positions in Å
C 0.415 2.636 0.452
C 1.033 1.532 -0.389
N 0.099 0.438 -0.639
C -0.830 0.594 -1.614
O -1.006 1.620 -2.243
C 0.349 -0.867 -0.093
C 1.254 -1.734 -0.932
C 0.471 -0.970 1.402
C -0.741 -1.535 0.709
C -2.082 -0.893 0.945
H 0.104 2.260 1.426
H -0.452 3.048 -0.059
H 1.137 3.436 0.610
H 1.901 1.103 0.109
H 1.351 1.937 -1.351
H -1.428 -0.315 -1.776
H 2.214 -1.243 -1.092
H 0.804 -1.926 -1.907
H 1.437 -2.690 -0.442
H 0.315 -0.067 1.974
H 1.221 -1.642 1.795
H -0.762 -2.612 0.601
H -1.993 0.190 1.000
H -2.786 -1.134 0.149
H -2.503 -1.244 1.886

25
transition state, 65.3 kcal/mol above the reactant
C 0.429 3.086 0.149
C 1.112 1.868 0.283
N 0.155 0.423 -0.518
C -0.909 0.723 -1.185
O -1.207 1.930 -1.529
C 0.397 -0.949 -0.175
C 1.283 -1.653 -1.171
C 0.580 -1.306 1.275
C -0.655 -1.772 0.542
C -1.987 -1.215 0.969
H -0.151 3.440 0.990
H -0.560 2.575 -0.868
H 0.879 3.845 -0.478
H 1.132 1.357 1.236
H 2.006 1.705 -0.305
H -1.617 -0.061 -1.474
H 2.236 -1.132 -1.268
H 0.809 -1.683 -2.153
H 1.482 -2.675 -0.852
H 0.416 -0.532 2.010
H 1.355 -2.017 1.522
H -0.668 -2.815 0.253
H -1.914 -0.153 1.203
H -2.747 -1.338 0.196
H -2.335 -1.727 1.865

25
product, 32.2 kcal/mol relative to the reactant
C 0.658 4.291 0.061
C 1.413 3.212 0.268
N 0.145 0.061 -0.285
C -0.802 0.403 -1.049
O -1.059 1.681 -1.357
C 0.318 -1.363 -0.092
C 1.145 -2.008 -1.173
C 0.521 -1.833 1.314
C -0.756 -2.186 0.582
C -2.055 -1.586 1.047
H -0.163 4.538 0.719
H -0.395 2.228 -0.905
H 0.842 4.957 -0.770
H 1.229 2.537 1.090
H 2.232 2.964 -0.391
H -1.504 -0.275 -1.531
H 2.112 -1.510 -1.254
H 0.645 -1.938 -2.140
H 1.316 -3.060 -0.949
H 0.432 -1.083 2.087
H 1.255 -2.605 1.497
H -0.827 -3.208 0.230
H -1.910 -0.567 1.403
H -2.797 -1.559 0.248
H -2.470 -2.171 1.867

Changing bonds at start, saddle and product (Å; atoms numbered as listed): C1–H12 1.09, 1.51, 2.51; C2–N3 1.46, 1.91, 3.44; O5–H12 2.67, 1.13, 0.97